Easiest reactions found, calculated (electronic energies, gas phase; reactants and products apart; machine-learned potential, ±3 kJ/mol)

reaction, reaction energy, barrier (kJ/mol)
O=COO.c1cc[nH]c1>>N=C/C=C\C=O.O=CO,-162,64
O=COO.c1cc[nH]c1>>C1=C[C@H]2O[C@H]2N1.O=CO,-119,80
O=COO.c1cc[nH]c1>>O=CO.[O-][NH+]1C=CC=C1,88,136
O=COO.c1cc[nH]c1>>OO[C@H]1O[C@@H]2C=C[C@H]1N2,101,142
OCc1ccc[nH]1.Oc1ccccc1>>O=C1C=CC=C[C@H]1[C@H]1C=C(CO)NC1,76,154
OCc1ccc[nH]1.Oc1ccccc1>>O=C1C=CC=C[C@H]1[C@H]1CC=C(CO)N1,82,164
NCc1ccc[nH]1.Oc1ccccc1>>NC[C@]1([C@@H]2C=CC=CC2=O)CC=CN1,79,167
COCc1ccc[nH]1.Oc1ccccc1>>COCC1=C[C@H]([C@@H]2C=CC=CC2=O)CN1,80,158